Calculated start, saddle point and product (gas phase, electronic energies; ±0.6 kcal/mol)

N=C(CF)CCl → N/C(=C/Cl)CF ([1,3] hydrogen shift)

11
reactant, positions in Å
C -0.09 0.28 0.40
C -0.35 -1.17 0.06
N -0.35 0.81 1.52
C 0.46 1.15 -0.69
Cl 1.83 0.37 -1.54
F -1.05 -1.77 1.09
H -0.93 -1.25 -0.86
H 0.59 -1.70 -0.07
H -0.77 0.12 2.14
H 0.81 2.08 -0.26
H -0.29 1.34 -1.45

11
transition state, 64 kcal/mol above the reactant
C 0.11 -0.18 -0.08
C -1.02 0.00 0.86
N 0.59 -1.33 -0.48
C 0.92 0.81 -0.75
Cl 1.24 2.31 0.13
F -1.44 -1.21 1.37
H -0.71 0.65 1.67
H -1.86 0.47 0.34
H 0.02 -2.17 -0.44
H 1.46 -0.61 -1.06
H 0.52 1.04 -1.74

11
product, 3 kcal/mol relative to the reactant
C 0.15 -0.03 -0.17
C -0.71 0.02 1.06
N 0.64 -1.31 -0.46
C 0.50 1.05 -0.86
Cl 0.04 2.66 -0.42
F -1.60 -1.05 1.03
H -0.10 -0.09 1.95
H -1.28 0.94 1.10
H -0.05 -2.03 -0.32
H 1.07 -1.39 -1.36
H 1.16 1.01 -1.72

Changing bonds at start, saddle and product (Å; atoms numbered as listed): C4–H10 1.08, 1.55, 2.55; N3–H10 2.47, 1.27, 1.01


CC(=O)[O-].N=CCBr → CC(=O)OCC=N.[Br-] (substitution at carbon)

15
reactant, positions in Å
C -2.42 0.54 -0.31
C -1.63 0.69 0.96
N -2.07 -0.19 -1.29
Br -2.88 0.68 2.49
H -3.34 1.12 -0.38
H -1.11 1.64 1.02
H -0.93 -0.12 1.10
H -1.17 -0.65 -1.06
C 2.82 -0.69 -0.40
C 1.34 -0.30 -0.32
O 1.08 0.92 -0.19
O 0.52 -1.25 -0.37
H 3.19 -0.85 0.61
H 3.41 0.12 -0.85
H 2.95 -1.61 -0.96

15
transition state, 12 kcal/mol above the reactant
C -1.93 -0.16 -0.25
C -1.19 -0.22 1.03
N -2.14 -1.13 -1.04
Br -3.15 0.03 2.35
H -2.32 0.82 -0.52
H -0.78 0.68 1.44
H -0.98 -1.17 1.48
H -1.69 -1.97 -0.66
C 2.59 0.38 -0.81
C 1.20 0.57 -0.21
O 0.75 1.71 -0.06
O 0.61 -0.53 0.11
H 3.30 0.23 0.01
H 2.88 1.27 -1.37
H 2.62 -0.50 -1.44

15
product, -14 kcal/mol relative to the reactant
C -1.94 -0.08 -0.29
C -0.89 0.03 0.78
N -1.76 -0.45 -1.49
Br -3.48 0.29 2.97
H -2.93 0.19 0.06
H -0.81 1.06 1.12
H -1.18 -0.58 1.63
H -0.78 -0.67 -1.64
C 2.51 -0.22 -0.63
C 1.21 0.44 -0.23
O 0.97 1.61 -0.38
O 0.39 -0.45 0.32
H 3.05 -0.51 0.26
H 3.10 0.48 -1.21
H 2.31 -1.12 -1.21

Changing bonds at start, saddle and product (Å; atoms numbered as listed): C2–Br4 1.97, 2.37, 3.40; C2–O12 3.19, 2.05, 1.44


CNC(C)(SN)SSC → C=S.CNC(C)(S)SN

21
reactant, positions in Å
C 1.99 1.49 -1.03
N 0.94 1.89 -0.11
C 0.03 0.85 0.34
C -0.95 0.36 -0.71
S -0.79 1.69 1.75
N -2.07 0.70 2.22
S 0.93 -0.50 1.18
S 1.43 -1.87 -0.25
C 0.04 -3.03 -0.21
H 1.63 0.95 -1.91
H 2.51 2.39 -1.36
H 2.70 0.86 -0.51
H 0.38 2.64 -0.51
H -0.42 -0.17 -1.50
H -1.68 -0.33 -0.27
H -1.48 1.21 -1.13
H -1.77 -0.21 2.54
H -2.80 0.63 1.53
H -0.86 -2.58 -0.62
H -0.14 -3.36 0.81
H 0.33 -3.89 -0.82

21
transition state, 72 kcal/mol above the reactant
C 1.93 1.74 -0.92
N 0.85 1.94 0.04
C 0.03 0.78 0.30
C -0.82 0.29 -0.86
S -0.98 1.33 1.74
N -2.21 0.22 1.91
S 1.09 -0.54 1.00
S 1.43 -2.19 -0.62
C 0.06 -3.03 -0.09
H 1.60 1.33 -1.88
H 2.42 2.70 -1.09
H 2.67 1.06 -0.50
H 0.25 2.70 -0.25
H -0.19 -0.04 -1.68
H -1.44 -0.55 -0.57
H -1.46 1.11 -1.19
H -1.91 -0.70 2.21
H -2.85 0.17 1.14
H -0.83 -2.99 -0.71
H 0.10 -1.71 0.94
H 0.21 -3.92 0.50

21
product, 30 kcal/mol relative to the reactant
C 1.84 1.56 -0.87
N 0.71 1.98 -0.05
C -0.13 0.91 0.48
C -0.94 0.16 -0.57
S -1.20 1.85 1.64
N -2.40 0.78 2.13
S 0.83 -0.24 1.51
S 1.67 -2.81 -1.43
C 0.38 -3.48 -0.73
H 1.57 0.89 -1.69
H 2.30 2.46 -1.29
H 2.57 1.07 -0.24
H 0.11 2.61 -0.57
H -0.28 -0.39 -1.24
H -1.62 -0.55 -0.10
H -1.53 0.87 -1.16
H -2.04 -0.01 2.65
H -3.02 0.49 1.40
H -0.11 -3.02 0.13
H 1.29 -1.02 0.52
H -0.04 -4.41 -1.10

Changing bonds at start, saddle and product (Å; atoms numbered as listed): S7–S8 2.04, 2.33, 3.99; C9–H20 1.09, 1.68, 2.91; S7–H20 3.07, 1.53, 1.35